Computed activation energies (gas phase, electronic energies; relative to separate molecules; closed-shell steps only)

reactant: C[N:1]1C(C#COO)=N[CH2:2]1
product: C/[N:1]=C(\C#COO)N=[CH2:2]
bonds: broken N1–C2
barrier: 107 ± 3 kJ/mol


reactant: CC(C)[P:2]([CH2:1]C)[CH:3](C)[Br:4]
product: CC(C)[P:2]([CH:3](C)[CH2:1]C)[Br:4]
bonds: broken C1–P2, C3–Br4; formed C1–C3, P2–Br4
barrier: 226 ± 3 kJ/mol

reactant: CC(C)[P:2]([CH2:1]C)[CH:3](C)Br
product: CC(C)/[P:2]=[CH:1]/C.C[CH2:3]Br
bonds: broken C1–H4, P2–C3; formed C3–H4
barrier: 407 ± 3 kJ/mol


reactant: B/C=[C:1](/C(C)=[N:4]/N)[O:2][NH2:3]
product: BC=[C:1]=C(C)[NH:4]N.[O:2]=[NH:3]
bonds: broken C1–O2, N3–H5; formed N4–H5
barrier: 275 ± 3 kJ/mol


reactant: O=[C:3]=NC#C[CH2:2][NH2:1]
product: O=[C:3](N=C=C=[CH2:2])[NH2:1]
bonds: broken N1–C2; formed N1–C3
barrier: 257 ± 2 kJ/mol

reactant: N[CH2:1]C#CN=[C:2]=O
product: N[CH:1]=C=C=N[CH:2]=O
bonds: broken C1–H3; formed C2–H3
barrier: 291 ± 2 kJ/mol

reactant: O=C=NC#[C:3][CH2:2][NH2:1]
product: O=C=NC#[CH:3].[NH:1]=[CH2:2]
bonds: broken N1–H4, C2–C3; formed C3–H4
barrier: 318 ± 2 kJ/mol

reactant: O=[C:3]=NC#[C:2]C[NH2:1]
product: O=[C:3]1N=C=[CH:2]C[NH:1]1
bonds: broken N1–H4; formed N1–C3, C2–H4
barrier: 323 ± 3 kJ/mol


reactant: C=CCN(C)C(=S)[CH:1]1[CH2:2][NH:3]1
product: C=CCN(C)C(=S)/[CH:1]=[N:3]/[CH3:2]
bonds: broken C1–C2, N3–H4; formed C2–H4
barrier: 296 ± 3 kJ/mol

reactant: C=[CH:1][CH2:2][N:3](C)C(C1CN1)=[S:4]
product: C/[N:3]=C(/C1CN1)[SH:4].C=[C:1]=[CH2:2]
bonds: broken C1–H5, C2–N3; formed S4–H5
barrier: 305 ± 3 kJ/mol

reactant: C=CC[N:1](C)C(=S)[CH:2]1CN1
product: C=CC[NH+:1](C)/C([S-])=[C:2]1/CN1
bonds: broken C2–H3; formed N1–H3
barrier: 342 ± 3 kJ/mol


reactant: C/[CH:1]=[CH:2]/Cl.CNSC(=[O:3])[OH:4]
product: CNSC([O:3][CH:2](Cl)[CH2:1]C)=[O:4]
bonds: broken O4–H5; formed C1–H5, C2–O3
barrier: 155 ± 3 kJ/mol

reactant: C/[CH:1]=[CH:2]/Cl.C[NH:3]SC(=O)O
product: C[CH:1]([CH2:2]Cl)[N:3](C)SC(=O)O
bonds: broken N3–H4; formed C1–N3, C2–H4
barrier: 231 ± 3 kJ/mol

reactant: C/[CH:1]=[CH:2]/Cl.CNS[C:3](=O)[OH:4]
product: CNS[C:3](=O)[C@H:2](Cl)[C@@H:1](C)[OH:4]
bonds: broken C3–O4; formed C1–O4, C2–C3
barrier: 256 ± 3 kJ/mol


reactant: C/N=C(/C)SC(=[CH2:1])[O:2][CH2:3][SH:4]
product: C/N=C(/C)SC([CH3:1])=[O:2].[CH2:3]=[S:4]
bonds: broken O2–C3, S4–H5; formed C1–H5
barrier: 112 ± 3 kJ/mol

reactant: C=C(S/C(C)=N\C)[O:1][CH2:2][SH:3]
product: C=C(S/C(C)=N\C)[OH:1].[CH2:2]=[S:3]
bonds: broken O1–C2, S3–H4; formed O1–H4
barrier: 197 ± 3 kJ/mol

reactant: C/N=[C:3](\[S:2]C(OCS)=[CH2:1])[CH3:4]
product: CN=[C:3]=[CH2:4].SCOC([CH3:1])=[S:2]
bonds: broken S2–C3, C4–H5; formed C1–H5
barrier: 202 ± 3 kJ/mol

reactant: C/C([S:3][C:2](OCS)=[CH2:1])=[N:4]/C
product: CC(=[S:3])[NH:4]C.SCO[C:2]#[CH:1]
bonds: broken C1–H5, C2–S3; formed N4–H5
barrier: 308 ± 3 kJ/mol


reactant: BB1[CH:1]2[O:2][CH2:3][N:4]12
product: BB([CH:1]=[O:2])[N:4]=[CH2:3]
bonds: broken C1–N4, O2–C3
barrier: 9 ± 2 kJ/mol

reactant: BB1[CH:1]2[O:2][CH2:3][N:4]12
product: BB1[CH:1]=[N:4]1.[O:2]=[CH2:3]
bonds: broken C1–O2, C3–N4
barrier: 144 ± 2 kJ/mol


reactant: C[C:1](CONCS)([OH:2])[BH:3]O
product: C[CH:1](CONCS)[B:3](O)[OH:2]
bonds: broken C1–O2, B3–H4; formed C1–H4, O2–B3
barrier: 157 ± 3 kJ/mol

reactant: CC(O)(CO[NH:2]C[SH:3])[BH:1]O
product: CC1(O)CO[NH2+:2]C[S:3][BH-:1]1O
bonds: broken S3–H4; formed B1–S3, N2–H4
barrier: 160 ± 3 kJ/mol

reactant: CC(O)(BO)CO[NH:1]C[SH:2]
product: CC(O)(BO)CO[NH2+:1]C[S-:2]
bonds: broken S2–H3; formed N1–H3
barrier: 166 ± 3 kJ/mol

reactant: C[C:1](O)([BH:2]O)[CH2:3][O:4][NH:5]CS
product: C/[C:1](O)=[CH:3]/[O:4][BH:2]O.SC[NH2:5]
bonds: broken C1–B2, C3–H6, O4–N5; formed B2–O4, N5–H6
barrier: 173 ± 9 kJ/mol

reactant: O[C:2](CONCS)([CH3:1])[BH:3]O
product: O[BH2:3].O[C:2](CONCS)=[CH2:1]
bonds: broken C1–H4, C2–B3; formed B3–H4
barrier: 205 ± 3 kJ/mol


reactant: CC[N:1]1C(CO)=C(CN)[NH:2]1
product: CC/[N:1]=C(\CO)C(CN)=[NH:2]
bonds: broken N1–N2
barrier: 112 ± 3 kJ/mol

reactant: CCN1C([CH2:2][OH:3])=C(CN)[NH:1]1
product: CCN1C(=[CH2:2])C(CN)=[N:1]1.[OH2:3]
bonds: broken N1–H4, C2–O3; formed O3–H4
barrier: 301 ± 3 kJ/mol

reactant: CCN1C(CO)=[C:2]([CH2:3]N)[NH:1]1
product: CCN(/C(CO)=[CH:2]/[CH:3]=[NH2+])[NH-:1]
bonds: broken N1–C2, C3–H4; formed C2–H4
barrier: 320 ± 3 kJ/mol

reactant: CCN1N[C:1](C[NH2:2])=[C:3]1CO
product: CCN1N[C@:1]2(C[NH:2]2)[C@@H:3]1CO
bonds: broken N2–H4; formed C1–N2, C3–H4
barrier: 339 ± 3 kJ/mol


reactant: C[C@H]1CS[CH2:1][C@@:2]1(C)[Br:3]
product: CC1CS[CH:1]=[C:2]1C.[BrH:3]
bonds: broken C1–H4, C2–Br3; formed Br3–H4
barrier: 191 ± 2 kJ/mol

reactant: C[C@H]1CSC[C@@:1]1([CH3:2])[Br:3]
product: CC1CSC[C:1]1=[CH2:2].[BrH:3]
bonds: broken C1–Br3, C2–H4; formed Br3–H4
barrier: 192 ± 2 kJ/mol

reactant: C[C@H]1CS[CH2:1][C@@:2]1(C)[Br:3]
product: C[C@H]1CS[C@@H:1]([Br:3])[C@H:2]1C
bonds: broken C1–H4, C2–Br3; formed C1–Br3, C2–H4
barrier: 251 ± 3 kJ/mol

reactant: C[C@H:1]1C[S:2]C[C@@:3]1(C)[Br:4]
product: C[C:1]1=[C:3](C)C[SH+:2]C1.[Br-:4]
bonds: broken C1–H5, C3–Br4; formed S2–H5
barrier: 292 ± 2 kJ/mol


reactant: CC(N)[C:1]12O[S+:3]1[CH-:2]2.S[C:5]1=C([OH:4])C1
product: C[C@H](N)[C@:1]1([C@:5]2(S)CC2=[O:4])O[S:3][CH2:2]1
bonds: broken C1–S3, O4–H6; formed C1–C5, C2–H6
barrier: 95 ± 4 kJ/mol

reactant: CC(N)C12[CH-][S+]1O2.SC1=[C:2]([OH:1])[CH2:3]1
product: CC(N)C12[CH-][S+]1O2.SC(=[C:2]=[O:1])[CH3:3]
bonds: broken O1–H4, C2–C3; formed C3–H4
barrier: 194 ± 4 kJ/mol